C=CCCOC with 6 partners: lowest computed barriers found (electronic energies, gas phase; relative to separate molecules; closed-shell steps only)

| partner | products | barrier (kJ/mol) | reaction energy (kJ/mol) |
|---|---|---|---|
| hydrogen peroxide | COCCC(C)OO | 170 ± 1 | -92 ± 1 |
| phosphine | COCCC(C)P | 196 ± 2 | -103 ± 2 |
| methanethiol | COCCC(C)SC | 196 ± 2 | -101 ± 2 |
| hydrazine | COCCC(C)NN | 200 ± 2 | -90 ± 2 |
| water | COCCC(C)O | 221 ± 1 | -74 ± 1 |
| ammonia | COCCCCN | 228 ± 2 | -60 ± 2 |